Computed reactions, easiest found (gas phase, electronic energies; products apart; machine-learned potential)

Reactant: C/N=N\CC(N)=O
Product: N=C=O.[CH2-]/[NH+]=N\C
Reaction energy: 28.0 ± 0.5 kcal/mol
Barrier: 43.5 ± 0.6 kcal/mol

Reactant: C/N=N\CC(N)=O
Product: C/N=N\CC(=N)O
Reaction energy: 12.9 ± 0.5 kcal/mol
Barrier: 47.8 ± 0.5 kcal/mol

Reactant: C/N=N\CC(N)=O
Product: C=NNC.N=C=O
Reaction energy: 11.1 ± 0.5 kcal/mol
Barrier: 59.4 ± 0.5 kcal/mol

Reactant: C/N=N\CC(N)=O
Product: C=NN=C.NC=O
Reaction energy: 17.3 ± 0.5 kcal/mol
Barrier: 67.1 ± 0.5 kcal/mol

Reactant: C/N=N/CC(C)(C)C
Product: C=C(C)C.C=NNC
Reaction energy: 26.3 ± 0.6 kcal/mol
Barrier: 54.2 ± 0.6 kcal/mol

Reactant: C/N=N\CSC
Product: C=NNC.C=S
Reaction energy: 18.4 ± 0.4 kcal/mol
Barrier: 43.2 ± 0.4 kcal/mol

Reactant: C/N=N\CSC
Product: CCSC.N#N
Reaction energy: -64.7 ± 0.4 kcal/mol
Barrier: 43.6 ± 2.0 kcal/mol

Reactant: C/N=N\CSC
Product: C=NN=C.CS
Reaction energy: 9.1 ± 0.4 kcal/mol
Barrier: 47.0 ± 0.4 kcal/mol

Reactant: C/N=N\CSC
Product: C.C/[S+]=C/N=[N-]
Reaction energy: 8.7 ± 0.5 kcal/mol
Barrier: 50.8 ± 0.5 kcal/mol

Reactant: C/N=N\CC1CO1
Product: CCC1CO1.N#N
Reaction energy: -65.1 ± 0.5 kcal/mol
Barrier: 48.0 ± 2.1 kcal/mol

Reactant: C/N=N\CC1CO1
Product: C/N=N\C=C/CO
Reaction energy: -14.2 ± 0.5 kcal/mol
Barrier: 56.7 ± 0.5 kcal/mol

Reactant: C/N=N\CC1CO1
Product: C/N=N\C=C\CO
Reaction energy: -12.6 ± 0.5 kcal/mol
Barrier: 56.7 ± 0.5 kcal/mol

Reactant: C/N=N\CC1CO1
Product: C/N=N\CC(C)=O
Reaction energy: -27.9 ± 0.5 kcal/mol
Barrier: 61.2 ± 2.1 kcal/mol

Reactant: C/N=N\CC1CO1
Product: C=NN(C)CC=O
Reaction energy: -24.4 ± 0.5 kcal/mol
Barrier: 68.9 ± 2.1 kcal/mol

Reactant: C/N=N\CC1CO1
Product: C=N/N=C\C1CO1.[H][H]
Reaction energy: 20.6 ± 0.5 kcal/mol
Barrier: 69.5 ± 0.5 kcal/mol

Reactant: C/N=N\CC1CO1
Product: C1CO1.C=NN=C
Reaction energy: 13.4 ± 0.5 kcal/mol
Barrier: 76.5 ± 0.5 kcal/mol

Reactant: C/N=N/CCC(=O)O
Product: CN1N=CCC1(O)O
Reaction energy: 4.2 ± 0.6 kcal/mol
Barrier: 50.2 ± 0.6 kcal/mol

Reactant: C/N=N/CCC(=O)O
Product: C/N=[NH+]/C/C=C(\[O-])O
Reaction energy: 42.3 ± 0.6 kcal/mol
Barrier: 53.8 ± 0.6 kcal/mol

Reactant: C/N=N/CCC(=O)O
Product: CN/N=C/CC(=O)O
Reaction energy: 0.7 ± 0.6 kcal/mol
Barrier: 65.6 ± 0.6 kcal/mol

Reactant: C/N=N/CCC(=O)O
Product: C=NNCCC(=O)O
Reaction energy: 0.5 ± 0.6 kcal/mol
Barrier: 66.6 ± 0.6 kcal/mol

Reactant: C/N=N\C
Product: CC.N#N
Reaction energy: -64.9 ± 0.3 kcal/mol
Barrier: 50.8 ± 2.0 kcal/mol

Reactant: C/N=N\C
Product: C.C=[N+]=[N-]
Reaction energy: 3.8 ± 0.3 kcal/mol
Barrier: 51.9 ± 0.3 kcal/mol

Reactant: C/N=N\C
Product: C.[CH2-][N+]#N
Reaction energy: 3.8 ± 0.3 kcal/mol
Barrier: 51.9 ± 0.3 kcal/mol